Retro-[4+2] cycloaddition, calculated (gas phase, no zero-point energy; products apart; closed-shell steps only; from a machine-learned potential)

(barrier, reaction energy; eV)
CCCC[C@H]1C[C@H]2C=C2O1 → C=CCCCC.O=C1C=C1: 1.11 ± 0.02, -0.28 ± 0.02
O=C1N=C=CN2CN12 → C#CN=C=O.C1N=N1: 0.94 ± 0.02, -0.13 ± 0.02
NCC1=COC=CC1 → C#CCN.C=CC=O: 3.19 ± 0.02, 1.96 ± 0.02
CCOC1CNOC=N1 → C=N.CCO/C=N/C=O: 1.40 ± 0.03, -0.69 ± 0.03
C[C@H]1C[C@@H]2C=C2O1 → C=CC.O=C1C=C1: 1.08 ± 0.01, -0.25 ± 0.01
CC1=NCC(C)(C)CO1 → C=C(C)C.C=NC(C)=O: 2.34 ± 0.03, 1.34 ± 0.03
FC1CCC=C=N1 → C=CC#N.C=CF: 1.12 ± 0.02, -0.46 ± 0.02
O[C@H]1CC[C@H]2SC=CC2=N1 → C=C.O/C=N/c1ccsc1: 2.06 ± 0.03, 1.04 ± 0.03
CCCC1=NCCC(C)O1 → C=CC.C=NC(=O)CCC: 2.24 ± 0.03, 1.47 ± 0.03
C[C@H]1CC=C[C@@H](N)N1 → C=C/C=C/N.CC=N: 2.23 ± 0.02, 1.31 ± 0.02
FC1CCC=C=N1 → C#C/N=C/F.C=C: 2.09 ± 0.02, 1.11 ± 0.02
C/C=C1\OC(C)=CC(O)S1 → CC(=O)/C=C\O.CC=C=S: 1.65 ± 0.03, 0.66 ± 0.03